Computed reactions, easiest found (gas phase, no zero-point energy; relative to the pair in contact; products in contact; closed-shell steps only; machine-learned potential)

# N.[O-][N+]([O-])=CBr
→ N.[O-]N(O)[C]Br: barrier 34.2 ± 0.5 kcal/mol, energy change 21.7 ± 0.4 kcal/mol

---

# C=[N+]([O-])[O-].N#Cc1ccc(CO)cc1
→ C=[N+]([O-])OCc1ccc(C#N)cc1.[OH-]: barrier 83.8 ± 1.0 kcal/mol, energy change 35.6 ± 1.0 kcal/mol  (substitution at carbon)